Partners for C=C(C)C1CN1: lowest calculated barriers found (electronic energies, gas phase; reactants and products apart; closed-shell steps only; from a machine-learned potential)

hydroxyborane: CC(C)(BO)C1CN1, barrier 16.6 ± 0.6 kcal/mol, ΔE -30.0 ± 0.6 kcal/mol
formic acid: C/C(=C/CN)COC=O, barrier 24.0 ± 0.6 kcal/mol, ΔE -24.9 ± 0.6 kcal/mol
phenol: C[C@@]1([C@H]2CN2)C[C@H]2C=C[C@]1(O)C=C2, barrier 36.6 ± 0.9 kcal/mol, ΔE 3.7 ± 0.9 kcal/mol
silane: C=C(C)C1CN1[SiH3].[H][H], barrier 40.3 ± 0.5 kcal/mol, ΔE -5.2 ± 0.5 kcal/mol
hydroxylamine: C[C@@H](CON)[C@H]1CN1, barrier 54.5 ± 0.6 kcal/mol, ΔE -14.9 ± 0.6 kcal/mol
trimethylamine: CN(C)CC(C)(C)C1CN1, barrier 59.2 ± 2.1 kcal/mol, ΔE -22.2 ± 0.7 kcal/mol